Computed reactions and their energies (gas phase, electronic energies; relative to separate molecules; products apart, ions in contact; ±0.6 kcal/mol)

# COC[OH+]CC(N)=O
* C[OH+]COCC(N)=O, ΔE -1.6 kcal/mol
* C=O.C[NH2+]C(=O)CO, ΔE -14.4 kcal/mol
* COC[OH+]C.N=C=O, ΔE -6.2 kcal/mol

* * *

# FC1(S)N=CCS1
* FC1([S-])[NH+]=CCS1, ΔE 24.6 kcal/mol
* FC(=S)/N=C\CS, ΔE 9.4 kcal/mol
* F.S=C1N=CCS1, ΔE 0.8 kcal/mol
* Fc1nccs1.S, ΔE 2.4 kcal/mol
* F.Sc1nccs1, ΔE -7.8 kcal/mol
* FC1CSC(S)=N1, ΔE -8.4 kcal/mol
* FC1=NC(S)CS1, ΔE -4.1 kcal/mol

* * *

# COC1=C(S)CNC(=S)O1
* COC1=C(S)CN=C(S)O1, ΔE 8.2 kcal/mol
* C=C(S)C(=O)OC.N=C=S, ΔE -2.9 kcal/mol
* C[SH+]C1=C([O-])OC(=S)NC1, ΔE 11.8 kcal/mol

* * *

# C#C/C(C)=C/S.C1=C[C@H]2N=N[C@@H]12
* CC1=C=C[C@@H]2[C@H]3N=N[C@H]3[C@@H]2[C@H]1S, ΔE -26.2 kcal/mol
* CC1=C=C[C@@H]2[C@@H]3N=N[C@@H]3[C@@H]2[C@H]1S, ΔE -24.7 kcal/mol
* C#C[C@@](C)(C=S)[C@H]1C[C@H]2N=N[C@H]21, ΔE -25.0 kcal/mol